Calculated reaction energies (gas phase, no zero-point energy; products apart; closed-shell steps only; ±0.4 kcal/mol)

CC(C)C[C@@:1]([C@H](C)O)([CH3:2])[CH2:3]O → CC(C)C[C:1](C(C)O)=[CH2:2].O[CH3:3] (loss of methanol): broken C1-C3, C2-H4; formed C3-H4; ΔE = +22.9 kcal/mol

CC(C)C[C@@](C)(CO)[C@H:1]([CH3:2])[OH:3] → CC(C)CC(C)(CO)[CH:1]=[O:3].[CH4:2] (loss of methane): broken C1-C2, O3-H4; formed C2-H4; ΔE = +8.2 kcal/mol